Loss of hydrogen chloride, calculated barrier (gas phase, electronic energies; closed-shell steps only; machine-learned potential, ±3 kJ/mol)

(barrier; kJ/mol)
C/C(=C/F)SC(N)(P)Cl>>C/C(=C/F)SC(N)=P.Cl  105
O=C=NC1(Cl)CCCO1>>Cl.O=C=NC1=CCCO1  124
CC/C(Cl)=C(\F)CCl>>C=C(F)/C(Cl)=C/C.Cl  237
C[Si@@H]1CCC(C)(C)[C@H]1Cl>>C[Si]1=CC(C)(C)CC1.Cl  293
CC(C)C(N)(Cl)CN>>CC(C)=C(N)CN.Cl  317
O=C1CCC(c2ccc(Cl)cc2)N1>>Cl.O=C1CCC(c2cc#ccc2)N1  449